Calculated reactions (gas phase, electronic energies; relative to separate molecules; closed-shell steps only)

{
  "reactant": "C/C=C/[C@H]1CC[C@@H](F)N1C",
  "reactions_kcal_mol": [
    {
      "product": "C=NC(F)CC/C=C/CC",
      "barrier": 61.8,
      "error": 0.7
    }
  ]
}

{
  "reactant": "COCC1=NCCC1F",
  "reactions_kcal_mol": [
    {
      "product": "C=C1NCCC1F.C=O",
      "barrier": 55.0,
      "error": 0.6,
      "type": "loss of formaldehyde"
    },
    {
      "product": "COCC1=NCC=C1.F",
      "barrier": 57.5,
      "error": 0.6,
      "type": "loss of hydrogen fluoride"
    },
    {
      "product": "COCC1=CCC=N1.F",
      "barrier": 66.0,
      "error": 0.7,
      "type": "loss of hydrogen fluoride"
    },
    {
      "product": "CO/C=C1/NCCC1F",
      "barrier": 71.6,
      "error": 0.6,
      "type": "[1,3] hydrogen shift"
    },
    {
      "product": "COCC1=[NH+][CH-]CC1F",
      "barrier": 73.5,
      "error": 0.6,
      "type": "[1,2] hydrogen shift"
    },
    {
      "product": "C.O=CC1=NCCC1F",
      "barrier": 90.2,
      "error": 2.1,
      "type": "loss of methane"
    },
    {
      "product": "C=C1N=CCC1F.CO",
      "barrier": 90.5,
      "error": 0.6,
      "type": "loss of methanol"
    },
    {
      "product": "C=NC(COC)C(=C)F",
      "barrier": 93.3,
      "error": 0.6
    }
  ]
}

{
  "reactant": "C/N=C1/CC1=O.C=CNN(C)N",
  "reactions_kcal_mol": [
    {
      "product": "C=N[C@]1([C@H](C)NN(C)N)CC1=O",
      "barrier": 25.9,
      "error": 0.9,
      "type": "addition"
    }
  ]
}

{
  "reactant": "CP(C)CC#[NH+]",
  "reactions_kcal_mol": [
    {
      "product": "C[P+]1(C)CC1=N",
      "barrier": 17.0,
      "error": 0.4,
      "type": "ring closure (ring of 3)"
    },
    {
      "product": "C[P+]1(C)C[C]N1",
      "barrier": 38.7,
      "error": 0.5,
      "type": "ring closure (ring of 4)"
    },
    {
      "product": "C=C=[NH+]P(C)C",
      "barrier": 47.3,
      "error": 0.4,
      "type": "[1,3] shift of a group"
    }
  ]
}